Easiest reactions found, calculated (gas phase, no zero-point energy; reactants and products apart)

product, reaction energy, barrier (eV)

Reactions of C#CCOC.O=CO
C=C(COC)OC=O	-1.21 ± 0.01	1.34 ± 0.01  (addition)
COC/C=C/OC=O	-1.21 ± 0.01	1.50 ± 0.01  (addition)
COC=C=CC(O)O	-0.22 ± 0.01	1.73 ± 0.01  (addition)
C=C=COC(O)OC	-0.08 ± 0.01	2.27 ± 0.01
COCC1=CC(O)O1	-0.12 ± 0.01	2.40 ± 0.01  ([2+2] cycloaddition)
COC=C=COCO	0.25 ± 0.01	2.52 ± 0.01  (addition)
COCC1=COC1O	-0.04 ± 0.02	2.54 ± 0.01  ([2+2] cycloaddition)
C#CCOCC(O)O	-0.13 ± 0.01	3.56 ± 0.01  (addition)
C#CCOCC=O.O	0.43 ± 0.01	3.65 ± 0.01

* * *

Reactions of C#CCl.O=CO
C=C(Cl)OC=O	-1.38 ± 0.02	1.33 ± 0.02  (addition)
O=CO/C=C/Cl	-1.40 ± 0.02	1.48 ± 0.02  (addition)
OC1OC=C1Cl	-0.20 ± 0.02	2.05 ± 0.02  ([2+2] cycloaddition)
OC1C=C(Cl)O1	-0.36 ± 0.02	2.19 ± 0.02  ([2+2] cycloaddition)
O=C/C=C(\O)Cl	-1.78 ± 0.02	2.47 ± 0.02
OC(O)C#CCl	0.10 ± 0.02	2.72 ± 0.02  (addition)

* * *

Reactions of C#CC(C)(C)C.O=CO
C=C(OC=O)C(C)(C)C	-1.12 ± 0.02	1.32 ± 0.02  (addition)
CC(C)(C)/C=C/OC=O	-1.13 ± 0.02	1.56 ± 0.02  (addition)
CC(C)(C)/C(O)=C/C=O	-1.51 ± 0.02	2.49 ± 0.02
CC(C)(C)C1=COC1O	0.03 ± 0.02	2.64 ± 0.02  ([2+2] cycloaddition)

* * *

Reactions of C#CCCl.O=CO
C=C(CCl)OC=O	-1.25 ± 0.02	1.33 ± 0.02  (addition)
O=CO/C=C/CCl	-1.27 ± 0.02	1.48 ± 0.02  (addition)
OC(O)C=C=CCl	-0.05 ± 0.02	1.70 ± 0.02  (addition)
OC1C=C(CCl)O1	-0.17 ± 0.02	2.31 ± 0.02  ([2+2] cycloaddition)
OCOC=C=CCl	0.36 ± 0.02	2.53 ± 0.02  (addition)

* * *

Reactions of C#CCc1ccccc1.O=CO
O=CO/C=C/Cc1ccccc1	-1.16 ± 0.02	1.63 ± 0.02  (addition)
C=C(Cc1ccccc1)OC=O	-1.22 ± 0.02	2.11 ± 0.02  (addition)
C#CCC1=CC=CC(OC=O)C1	0.74 ± 0.02	2.20 ± 0.02  (addition)
C#CCC1=CCC(OC=O)C=C1	0.79 ± 0.02	2.29 ± 0.02  (addition)
OCOC=C=Cc1ccccc1	0.23 ± 0.02	2.47 ± 0.02  (addition)

* * *

Reactions of C#Cc1ccc(OC)cc1.O=CO
C=C(OC=O)c1ccc(OC)cc1	-1.10 ± 0.02	1.38 ± 0.02  (addition)
C#CC1=CC=C(OC)CC1OC=O	0.61 ± 0.02	2.12 ± 0.02  (addition)
C#C[C@]12C=C[C@](OC)(C=C1)O[C@@H]2O	1.63 ± 0.02	2.16 ± 0.02  ([4+2] cycloaddition)
COC1=C[C@@H]2C(=C=CO[C@@H]2O)C=C1	1.71 ± 0.03	2.45 ± 0.03  ([4+2] cycloaddition)
COC1=C[C@@H]2C(=C=CO[C@H]2O)C=C1	1.73 ± 0.02	2.54 ± 0.03  ([4+2] cycloaddition)

* * *

Reactions of C#CC(F)F.O=CO
O=CO/C=C/C(F)F	-1.30 ± 0.02	1.30 ± 0.02  (addition)
C=C(OC=O)C(F)F	-1.29 ± 0.02	1.35 ± 0.02  (addition)
OC(O)C=C=C(F)F	0.21 ± 0.02	1.98 ± 0.02  (addition)
OC1OC=C1C(F)F	-0.18 ± 0.03	2.15 ± 0.02  ([2+2] cycloaddition)
OC(F)OC=C=CF	0.09 ± 0.02	2.30 ± 0.02
OCOC=C=C(F)F	0.48 ± 0.02	2.53 ± 0.02  (addition)
OC(O)C#CC(F)F	0.04 ± 0.02	2.70 ± 0.02  (addition)

* * *

Reactions of C#CC.O=CO
C=C(C)OC=O	-1.15 ± 0.01	1.34 ± 0.01  (addition)
C=C=C.O=CO	0.06 ± 0.01	1.49 ± 0.01
C=C=CC(O)O	0.04 ± 0.01	1.73 ± 0.01  (addition)
C=C=COCO	0.57 ± 0.01	2.62 ± 0.01  (addition)
CC1=COC1O	0.07 ± 0.01	2.70 ± 0.01  ([2+2] cycloaddition)